Isomers by computed energy, kcal/mol (gas phase, no zero-point energy; best shapes found)

C=C(C)/C=C\C=O  0.0
CC1=C(CC=O)C1  31.1 ± 0.3
CC1=C(/C=C/O)C1  33.2 ± 0.3
C=C1C[C@@]12C[C@H]2O  45.3 ± 0.3
CC12CC1=CCO2  50.6 ± 0.3
CC1=C[C@@]12C[C@@H]2O  58.7 ± 0.3

C=NC([SiH3])CC  0.0
C=[N+]([SiH3])[CH-]CC  18.0 ± 0.4
C=[NH+]C([SiH2-])CC  43.8 ± 0.5

C/C=C(\C)C=C=O  0.0
CCC1=CC(=O)C1  1.1 ± 0.3
C/C=C1/C=C(O)C1  14.8 ± 0.3

CCC(=O)CC(C)C  0.0
C=C(CC(C)C)OC  21.1 ± 0.3
COC1(C)CC1(C)C  32.3 ± 0.3
CO[C@@H]1C[C@@H]1C(C)C  35.1 ± 0.3

C/N=C(NC)/C(S)=C\N  0.0
C/N=C(\NC)C(=S)CN  7.1 ± 0.6
C=[NH+]/C(NC)=C(\[S-])CN  20.4 ± 0.7

CC1(C)NCOCN1S  0.0
CC(C)=NCOCNS  12.8 ± 0.6
C=NC(C)(C)N(S)CO  15.3 ± 0.6
C=C(C)N(S)COCN  15.3 ± 0.7

C/N=C(\[C@@H](C)S)[C@@H](N)SC=S  0.0
C[C@@H]1S[C@H](N)/C(=C\S)N(C)S1  0.9 ± 0.8
CC(S)SN(C)/C(C=S)=C\N  4.7 ± 0.8
CC(S)SN(C)/C(C=N)=C/S  10.9 ± 0.8
C=CSN(C)/C(=C/S)C(N)S  23.9 ± 0.8

CC(CC(=O)F)CC(=S)Cl  0.0
C=C(F)O[C@@]1(Cl)C[C@@H](C)S1  35.7 ± 0.7
C=CCC(S)(Cl)OC(=C)F  43.2 ± 0.7

C=C(S)CCNC=N  0.0
SC1=CNCNCC1  2.0 ± 0.6
S=C1CCNCNC1  3.7 ± 0.6
SC12CCN1CNC2  12.9 ± 0.6
C=NCC(=S)CCN  14.9 ± 0.6
SC12CCNCN1C2  17.8 ± 0.6
C=NCNCC(=C)S  22.2 ± 0.6
[S-]C1=CNC[NH2+]CC1  37.4 ± 0.6

C=C1CSC=C1S  0.0
C=C1CSCC1=S  1.6 ± 0.5
C1SCC2=C1CS2  11.1 ± 0.5
CC1=C([S-])C=[S+]C1  18.6 ± 2.1
C1SC[C@]23C[C@]12S3  30.2 ± 0.5